Isomers by computed energy, kcal/mol (electronic energies, gas phase; best shapes found; from a machine-learned potential)

| isomer | energy |
|---|---|
| CC1=C[C@H](O)[C@H](C)O1 | 0.0 |
| CC#C[C@H](O)[C@H](C)O | 27.0 ± 0.3 |
| C/C=C1/O[C@@H]1[C@H](C)O | 34.4 ± 0.3 |

---

| isomer | energy |
|---|---|
| C=C(O)OC1(C)CCC1=O | 0.0 |
| C=C(OC)C1(O)CCC1=O | 8.8 ± 0.4 |
| CO[C@]1(C)O[C@]12CCC2=O | 16.5 ± 0.4 |
| C=C(OC)OC(=C)C(=C)O | 20.8 ± 0.4 |
| C=C(OC)OC(=C=O)CC | 27.4 ± 0.4 |
| C=C(OC)OC1=C(O)CC1 | 28.2 ± 0.4 |

---

| isomer | energy |
|---|---|
| C=NC1=CN(N(C)C)CC1O | 0.0 |
| CN(C)N(C)C1CN=C1C=O | 17.1 ± 0.8 |
| CN(C)N(CC=O)C1C=NC1 | 21.8 ± 0.8 |
| CN(C)N1C[C@H](O)C2=NC[C@H]21 | 24.0 ± 0.8 |

---

| isomer | energy |
|---|---|
| CC(C)(C)C(=O)/C=C(/[O-])O | 0.0 |
| CC(C)(C)C(=O)CC(=O)[O-] | 6.5 ± 0.4 |
| CC(C)(C)C(=O)/C=C(\[O-])O | 12.4 ± 0.4 |
| C=C(C)C(C)(O)CC(=O)[O-] | 14.4 ± 0.4 |
| C=C([O-])OC(=O)C(C)(C)C | 28.1 ± 0.4 |
| CC1(C)CC([O-])(O)CC1=O | 30.2 ± 0.4 |
| COC(=O)CC([O-])=C(C)C | 45.6 ± 0.4 |

---

| isomer | energy |
|---|---|
| C/C=C(C(C)=O)/C(=N/C)SC | 0.0 |
| C/N=C(\SC)C1=C(C)OCC1 | 0.5 ± 0.8 |
| C=C1OCC/C1=C(/NC)SC | 8.1 ± 0.8 |

---

| isomer | energy |
|---|---|
| O=C1CC(=S)CO1 | 0.0 |
| O=C1COCC1=S | 24.9 ± 0.5 |
| S=C1CO[C@H]2O[C@@H]12 | 38.9 ± 0.5 |
| SC1=CO[C@H]2O[C@@H]12 | 39.3 ± 0.5 |
| O=COCC1=CS1 | 53.0 ± 0.5 |
| OC1C=[O+]C=C1[S-] | 59.3 ± 2.1 |
| O=COCC1=[SH]#C1 | 77.6 ± 0.5 |